Computed reactions, easiest found (gas phase, electronic energies; reactants and products apart; closed-shell steps only)

# CC(C)=C=S.CC1=CC(C)S1

| product | barrier (kcal/mol) | reaction energy (kcal/mol) | kind |
|---|---|---|---|
| C=C1S[C@H](C)[C@H]1SC=C(C)C | 24.5 ± 0.8 | -27.3 ± 0.8 | addition |
| CC(C)=CSC1(C)C=C(C)S1 | 31.7 ± 0.9 | -26.2 ± 0.8 | addition |
| C=C(C)C(=S)[C@]1(C)C[C@H](C)S1 | 38.1 ± 0.8 | -28.1 ± 0.8 | addition |
| CC1=CC(C)(C(C)(C)C=S)S1 | 43.3 ± 0.8 | -24.6 ± 0.8 | addition |

# C1=N[C@]23O[C@]12S3

| product | barrier (kcal/mol) | reaction energy (kcal/mol) | kind |
|---|---|---|---|
| O=C1N=C[C]S1 | 8.4 ± 0.4 | -60.0 ± 2.0 |  |
| [S-]c1c[n+]#co1 | 10.6 ± 0.4 | -45.3 ± 2.0 |  |
| [O-]c1c[n+]#cs1 | 11.2 ± 0.5 | -53.7 ± 2.1 |  |
| S=C1N=C[C]O1 | 14.8 ± 0.4 | -44.2 ± 2.0 |  |

# CCC1(CCCO)CCSC1

| product | barrier (kcal/mol) | reaction energy (kcal/mol) | kind |
|---|---|---|---|
| C=O.CCC1(CC)CCSC1 | 95.6 ± 0.8 | +18.0 ± 0.8 | loss of formaldehyde |

# C=NBC.CCCN=C=S

| product | barrier (kcal/mol) | reaction energy (kcal/mol) | kind |
|---|---|---|---|
| CB=NCS/C=N/CCC | 27.3 ± 0.7 | -8.1 ± 0.7 | addition |
| CB=NCC(=S)NCCC | 39.9 ± 0.8 | -27.4 ± 0.7 | addition |
| C=NB(C)/C(S)=N\CCC | 47.1 ± 0.7 | -9.4 ± 0.7 | addition |
| CBN=CN(C=S)CCC | 61.3 ± 0.7 | -17.4 ± 0.7 | addition |

# CC(C)OC(C)C1=CN1

| product | barrier (kcal/mol) | reaction energy (kcal/mol) | kind |
|---|---|---|---|
| C/C=C1/CN1.CC(C)=O | 33.1 ± 0.7 | -28.1 ± 0.6 | loss of acetone |

# C#CCS/N=C\C

| product | barrier (kcal/mol) | reaction energy (kcal/mol) | kind |
|---|---|---|---|
| C=C=CC(C)N=S | 33.8 ± 0.5 | +15.1 ± 2.1 | [3,3] sigmatropic shift |
| C#CC=S.CC=N | 51.0 ± 0.5 | +15.6 ± 0.5 |  |
| C=C=CS/N=C\C | 56.9 ± 0.5 | -1.3 ± 0.5 | [1,3] shift of a group |

# CC#C[C@@]1(Br)[C@H]2O[C@H]2[C@H]1C

| product | barrier (kcal/mol) | reaction energy (kcal/mol) | kind |
|---|---|---|---|
| C=C[C@@H]1O[C@@H]1C(Br)=C=CC | 43.7 ± 0.7 | -3.3 ± 0.7 |  |

# C1=NSCCN1.OC1CNSC1

| product | barrier (kcal/mol) | reaction energy (kcal/mol) | kind |
|---|---|---|---|
| C1CSN[C@H](O[C@H]2CNSC2)N1 | 33.1 ± 0.8 | -4.5 ± 0.9 | addition |

# C/N=C(/C)N(O)P

| product | barrier (kcal/mol) | reaction energy (kcal/mol) | kind |
|---|---|---|---|
| C/N=C(/C)N=[PH2]O | 49.6 ± 0.5 | -53.4 ± 0.5 | [1,2] shift of a group |
| C=C(NC)N(O)P | 62.0 ± 0.5 | +4.7 ± 0.5 | [1,3] hydrogen shift |
| C/C=N/C.ON=P | 70.8 ± 0.7 | +17.4 ± 0.5 |  |

# C[Si@H](C[C@@](C)(S)Cl)NN

| product | barrier (kcal/mol) | reaction energy (kcal/mol) | kind |
|---|---|---|---|
| CC(=S)C[SiH](C)NN.Cl | 31.3 ± 0.7 | +8.7 ± 0.6 | loss of hydrogen chloride |
| CC(C)=S.C[SiH](Cl)NN | 60.4 ± 0.6 | -16.4 ± 0.6 |  |
| CC(=S)Cl.C[SiH](C)NN | 82.2 ± 0.6 | +16.1 ± 0.6 |  |

# CCC(O)C(=O)CSCO

| product | barrier (kcal/mol) | reaction energy (kcal/mol) | kind |
|---|---|---|---|
| CC[C@H](O)[C@]1(O)CSCO1 | 37.9 ± 0.7 | -3.4 ± 0.7 |  |
| CC[C@H]1O[C@]1(O)CSCO | 48.9 ± 0.7 | +13.5 ± 0.7 |  |
| C=O.CCC(O)C(=O)CS | 56.6 ± 0.7 | +19.9 ± 0.7 | loss of formaldehyde |
| CCC=O.CSCO.[C-]#[O+] | 67.1 ± 0.7 | +20.1 ± 0.7 |  |
| CCC(O)C(=O)OCSC | 74.8 ± 0.7 | -9.7 ± 0.7 |  |
| CC/C(O)=C(\O)CSCO | 74.9 ± 0.7 | +8.9 ± 0.7 | [1,3] hydrogen shift |

# CNC(=O)C(S)(CSO)SC

| product | barrier (kcal/mol) | reaction energy (kcal/mol) | kind |
|---|---|---|---|
| CN[C@]1(O)OSC[C@@]1(S)SC | 34.5 ± 0.8 | +13.2 ± 0.8 |  |
| CN.CSC1(S)CSOC1=O | 41.0 ± 0.8 | +19.5 ± 0.8 | loss of methylamine |
| CNC(=O)C(S)(C=S)SC.O | 58.6 ± 0.8 | +5.6 ± 0.8 | loss of water |
| CNC(=O)C(=S)SC.CSO | 81.7 ± 0.8 | +12.4 ± 0.8 |  |
| CN=C=O.CSC(S)CSO | 90.2 ± 0.8 | +20.5 ± 0.8 |  |